Calculated relative energies of isomers, kcal/mol (gas phase, no zero-point energy; best shapes found)

C#C[C@@H]1C(=O)OC[C@@H]1c1ccncc1 < O=C1OCC(c2ccncc2)C12C=C2 < O=C1C=C=CC2C=NC=C/C2=C\CO1
0.0, 13.4 ± 1.0, 42.8 ± 1.0

---

Cc1ncc[nH]1 < CC1=NCC=N1 < C=C1N=CCN1 < [C-]#[N+]/C(C)=N\C < C=C=NCC=N
0.0, 14.3 ± 0.4, 26.1 ± 0.4, 40.3 ± 0.4, 50.7 ± 0.4

---

C[C@@H](C=O)[Si@@H]1CS1 < C/C=C/O[SiH2]C=S < CC1=COC(S)[SiH2]1 < CC(C=O)[SiH2]C=S < C/C(=C/O)[SiH2]C=S < C[C@@H]1[SiH]=CS[C@H]1O < C[C@@H]1[SiH]=CS[C@@H]1O < CC(C=O)/[SiH]=C\S < CC1COSC=[SiH]1
0.0, 8.8 ± 0.5, 19.8 ± 0.5, 22.4 ± 0.5, 27.6 ± 0.5, 33.3 ± 0.5, 34.3 ± 0.5, 38.8 ± 0.5, 47.5 ± 0.5

---

NC(=O)C1CCOC1=O < NC(=O)C1=C(O)OCC1 < N=C(O)C1CCOC1=O < NC(=O)C(C=O)CC=O < O=C1NC(=O)C1CCO < O=C1N[C@@]2(O)OCC[C@@H]12 < NC(=O)C(=C=O)CCO
0.0, 12.6 ± 0.6, 14.5 ± 0.6, 22.1 ± 0.6, 23.7 ± 0.6, 26.5 ± 0.6, 30.2 ± 0.6

---

CC1(C)OCB(S)S1 < CC1(C)OC[BH-]2S[S+]21 < C=C(C)[S+]1S[BH-]1CO < CC1(C)S[BH-]2C[O+]1S2
0.0, 24.2 ± 0.6, 45.2 ± 0.6, 74.5 ± 0.6

---

CC(=O)C1(C)C[SiH2]CN=C1C < C=C1[C@@H](N)[SiH2]C[C@]1(C)C(C)=O < CC(=O)[C@@]1(C)C[SiH2][C@@H]2N[C@@]21C < CC(=O)[C@@](C)(C=[SiH2])[C@]1(C)CN1 < CC(=O)[C@@]1(C)C[SiH-][C@@H]2[NH2+][C@@]21C
0.0, 3.7 ± 0.8, 7.9 ± 0.8, 52.7 ± 0.8, 53.1 ± 0.8

---

OCP1SN=CC=C1S < OCN1C=CC(S)=PS1 < SC12CC=NSP1CO2 < SC12C=CNSP1CO2
0.0, 7.2 ± 0.6, 10.2 ± 0.6, 19.5 ± 0.6

---

O/C=C1\CN=C1S < C#C/C(S)=N\CO < C=NC(S)=C=CO < C/N=C(/S)C#CO < C=[NH+]C([S-])=C=CO
0.0, 11.9 ± 0.5, 15.7 ± 0.5, 17.9 ± 0.5, 29.1 ± 0.5

---

CC1=C(N=O)PC=CC1 < C#CCC(=C)/C(P)=N\O < CC12CC1=CON=C2P < C#CC/C(C)=C(\P)N=O < C#CC/C(C)=C(\[PH-])[NH+]=O
0.0, 23.3 ± 0.6, 27.4 ± 0.7, 32.6 ± 0.6, 53.0 ± 2.1

---

B/C=C/CC(=C)C < BC#CCC(C)C < B/C=C1\CC1(C)C
0.0, 4.2 ± 0.5, 14.6 ± 0.5